Easiest reactions found, calculated (electronic energies, gas phase; reactants and products apart; closed-shell steps only; machine-learned potential)

reactant: CC/C(O)=C/B(C)CN
product: C.CCC(=O)/C=[B-]1\C[NH2+]1
reaction energy: 38.0 ± 0.6 kcal/mol
barrier: 53.8 ± 0.7 kcal/mol

reactant: CC/C(O)=C/B(C)CN
product: C=N.CB/C=C(\O)CC
reaction energy: 34.6 ± 0.6 kcal/mol
barrier: 61.8 ± 0.7 kcal/mol

reactant: CC/C(O)=C/B(C)CN
product: C=[NH+][BH-](C)/C=C(\O)CC
reaction energy: 16.4 ± 0.6 kcal/mol
barrier: 65.1 ± 0.6 kcal/mol

reactant: CC/C(O)=C/B(C)CN
product: CB(C=C=O)CN.CC
reaction energy: 15.4 ± 0.6 kcal/mol
barrier: 93.6 ± 0.6 kcal/mol

* * *

reactant: C=C(C)C(C)(OC)P(C)C
product: C=PC.COC(C)=C(C)C
reaction energy: 27.3 ± 0.7 kcal/mol
barrier: 46.9 ± 0.7 kcal/mol

reactant: C=C(C)C(C)(OC)P(C)C
product: C=O.CC(C)=C(C)P(C)C
reaction energy: 9.2 ± 0.7 kcal/mol
barrier: 48.8 ± 0.7 kcal/mol

reactant: C=C(C)C(C)(OC)P(C)C
product: C=C(C)C(=C)OC.CPC
reaction energy: 20.0 ± 0.7 kcal/mol
barrier: 63.2 ± 2.1 kcal/mol

* * *

reactant: C=C(N)C(C)C.N=CC1(Cl)CO1
product: CC(C)C(=N)CNCC1(Cl)CO1
reaction energy: -18.4 ± 0.8 kcal/mol
barrier: 37.2 ± 0.8 kcal/mol

reactant: C=C(N)C(C)C.N=CC1(Cl)CO1
product: CC(C)[C@@](C)(N)/N=C\[C@@]1(Cl)CO1
reaction energy: -13.4 ± 0.8 kcal/mol
barrier: 40.2 ± 0.8 kcal/mol

reactant: C=C(N)C(C)C.N=CC1(Cl)CO1
product: CC(C)C1(N)CNC=C(Cl)OC1
reaction energy: -32.6 ± 0.8 kcal/mol
barrier: 52.5 ± 0.8 kcal/mol

reactant: C=C(N)C(C)C.N=CC1(Cl)CO1
product: CC(C)[C@@H](N)C/N=C/[C@]1(Cl)CO1
reaction energy: -14.7 ± 0.8 kcal/mol
barrier: 78.1 ± 0.8 kcal/mol

* * *

reactant: CC#CC[C+](C)Cc1ccccc1
product: CC#CC[C@@H]1CC2=C[CH+]C=C[C@@H]2C1
reaction energy: -5.0 ± 0.5 kcal/mol
barrier: 36.8 ± 0.5 kcal/mol

* * *

reactant: BC(P)SC#C
product: C=C=[S+]C1[BH2-]P1
reaction energy: 20.0 ± 0.4 kcal/mol
barrier: 26.5 ± 0.4 kcal/mol

reactant: BC(P)SC#C
product: PC1BC[C]S1
reaction energy: -0.9 ± 0.4 kcal/mol
barrier: 30.5 ± 0.4 kcal/mol

reactant: BC(P)SC#C
product: B=CP.C=C=S
reaction energy: 22.5 ± 0.4 kcal/mol
barrier: 44.5 ± 0.4 kcal/mol

* * *

reactant: CC1(C)N[C@@H](O)O[C@H]1OC=N
product: CC(C)(N)C(OC=N)OC=O
reaction energy: -3.2 ± 0.8 kcal/mol
barrier: 38.9 ± 0.8 kcal/mol

reactant: CC1(C)N[C@@H](O)O[C@H]1OC=N
product: CC(C)(/N=C\O)C(O)OC=N
reaction energy: 1.9 ± 0.8 kcal/mol
barrier: 48.5 ± 0.8 kcal/mol

reactant: CC1(C)N[C@@H](O)O[C@H]1OC=N
product: CC(C)(/N=C/O)C(O)OC=N
reaction energy: 0.3 ± 0.8 kcal/mol
barrier: 49.6 ± 0.8 kcal/mol

* * *

reactant: CCSC(CF)C(C)(C)C
product: C=C(SCC)C(C)(C)C.F
reaction energy: 9.3 ± 0.7 kcal/mol
barrier: 60.5 ± 0.7 kcal/mol

reactant: CCSC(CF)C(C)(C)C
product: C=C.CC(C)(C)C(S)CF
reaction energy: 25.2 ± 0.7 kcal/mol
barrier: 76.7 ± 2.1 kcal/mol

reactant: CCSC(CF)C(C)(C)C
product: CCSC1CCC1(C)C.F
reaction energy: 12.8 ± 0.7 kcal/mol
barrier: 88.2 ± 0.7 kcal/mol

* * *

reactant: CCCC(Cl)(CNN)COC
product: CCC/C(=C/OC)CNN.Cl
reaction energy: 16.7 ± 0.8 kcal/mol
barrier: 45.3 ± 0.8 kcal/mol

reactant: CCCC(Cl)(CNN)COC
product: C.C=CC(Cl)(CNN)COC
reaction energy: 22.4 ± 0.8 kcal/mol
barrier: 97.7 ± 2.1 kcal/mol